Computed reactant, transition state and product (gas phase, electronic energies; ±0.6 kcal/mol)

CSC#N.O=P([O-])(O)O → CSC(=N)OP(=O)([O-])O (addition)

14
reactant, positions in Å
C 1.1 0.8 0.2
N 1.0 1.8 -0.4
S 1.2 -0.7 1.0
C 2.9 -0.3 1.6
H 3.2 -1.2 2.1
H 3.6 -0.2 0.7
H 3.0 0.5 2.2
O -3.7 -0.3 -0.3
P -2.3 -0.2 -0.7
O -1.2 -0.7 0.1
O -2.2 -1.0 -2.2
O -2.1 1.3 -1.1
H -3.1 -1.1 -2.5
H -1.2 1.5 -1.0

14
transition state, 10.6 kcal/mol above the reactant
C 0.4 0.1 0.3
N 0.8 1.2 -0.1
S 1.1 -1.2 1.2
C 2.7 -0.4 1.5
H 3.3 -1.1 2.1
H 3.2 -0.2 0.6
H 2.6 0.6 2.0
O -3.5 0.0 -0.4
P -2.1 0.1 -0.8
O -1.1 -0.6 0.0
O -2.1 -0.6 -2.3
O -1.6 1.6 -1.1
H -2.9 -1.0 -2.5
H -0.7 1.6 -0.8

14
product, -10.7 kcal/mol relative to the reactant
C 0.1 0.1 0.3
N 0.7 1.1 -0.1
S 0.9 -1.2 1.3
C 2.6 -0.5 1.3
H 3.2 -1.2 1.8
H 3.0 -0.3 0.3
H 2.6 0.5 1.8
O -3.6 -0.1 -0.5
P -2.2 0.4 -0.9
O -1.2 -0.3 0.2
O -1.8 -0.4 -2.2
O -1.8 1.8 -1.0
H -2.3 -1.2 -2.2
H 0.0 1.7 -0.6

Bond lengths, start to saddle to product (Å; atoms in order): O12–H14 0.96, 1.01, 1.95; C1–O10 2.69, 1.67, 1.35; N2–H14 2.30, 1.65, 1.03


N#CCN.[Cl-] → NCCl.[C-]#N (substitution at carbon)

9
reactant, positions in Å
C -0.0 0.3 1.5
N -0.3 0.0 2.6
C 0.3 0.6 0.1
N -0.8 0.2 -0.8
H 1.1 0.0 -0.3
H 0.5 1.7 0.0
H -1.7 0.1 -0.3
H -0.6 -0.7 -1.3
Cl 1.2 -2.1 -1.7

9
transition state, 43.5 kcal/mol above the reactant
C 0.4 1.1 1.9
N 0.1 1.4 3.0
C 0.3 0.1 -0.4
N -0.8 -0.6 -0.3
H 1.2 -0.4 -0.1
H 0.3 1.1 -0.7
H -1.7 -0.2 -0.6
H -0.8 -1.6 -0.1
Cl 1.1 -0.3 -2.7

9
product, 37.6 kcal/mol relative to the reactant
C 1.6 1.7 1.7
N 1.2 2.0 2.8
C 0.1 -0.1 -0.5
N -1.2 -0.8 -0.2
H 0.9 -0.5 0.1
H -0.0 0.9 -0.5
H -1.9 -0.5 -0.8
H -1.1 -1.8 -0.3
Cl 0.6 -0.5 -2.3

Bond lengths, start to saddle to product (Å; atoms in order): C1–C3 1.47, 2.52, 3.26; C3–Cl9 3.35, 2.51, 1.87


NCC(S)/C(O)=C\Cl → NC[C@H]1S[C@@]1(O)CCl

16
reactant, positions in Å
N -1.5 -1.2 0.5
C -0.4 -0.5 1.2
C -0.1 0.8 0.5
S 1.3 1.6 1.3
C 0.2 0.7 -1.0
O -0.3 1.7 -1.7
C 0.9 -0.2 -1.7
Cl 1.6 -1.6 -1.0
H -1.9 -1.9 1.0
H -1.2 -1.6 -0.4
H -0.8 -0.3 2.2
H 0.5 -1.2 1.3
H -0.9 1.4 0.6
H 2.3 0.8 0.9
H -0.4 2.5 -1.1
H 1.0 -0.1 -2.8

16
transition state, 46.3 kcal/mol above the reactant
N -1.5 -1.2 0.5
C -0.5 -0.6 1.2
C -0.1 0.8 0.6
S 1.4 1.5 1.2
C 0.2 0.7 -0.9
O -0.3 1.6 -1.7
C 1.3 0.0 -1.4
Cl 1.6 -1.7 -1.0
H -2.1 -1.8 1.1
H -1.1 -1.8 -0.2
H -0.8 -0.3 2.2
H 0.4 -1.2 1.4
H -1.0 1.4 0.7
H 1.9 0.7 -0.4
H -0.8 2.3 -1.2
H 1.6 0.3 -2.4

16
product, -7.8 kcal/mol relative to the reactant
N -1.3 -1.4 0.9
C -0.3 -0.5 1.4
C -0.4 0.8 0.5
S 0.9 2.1 0.7
C 0.3 1.0 -0.7
O -0.3 1.6 -1.8
C 1.4 0.0 -1.2
Cl 0.6 -1.4 -2.0
H -1.4 -2.2 1.6
H -1.1 -1.8 0.0
H -0.5 -0.2 2.4
H 0.7 -0.8 1.3
H -1.4 1.2 0.5
H 2.0 -0.3 -0.4
H -0.9 2.2 -1.5
H 2.0 0.5 -1.9

Changing bonds at start, saddle and product (Å; atoms numbered as listed): S4–H14 1.34, 1.80, 2.84; S4–C5 2.74, 2.53, 1.84; C7–H14 3.15, 1.34, 1.08